Loss of carbon monoxide, calculated barrier and reaction energy (gas phase, electronic energies; products apart; closed-shell steps only)

(barrier, reaction energy; kJ/mol)
COBC(=O)F>>COBF.[C-]#[O+]  47 ± 2  -129 ± 2
C[C@]12O[C@@]1(F)OC2=O>>CC(=O)C(=O)F.[C-]#[O+]  96 ± 2  -168 ± 2
O=C=C=C1N=COC1C=O>>O=C=Cc1cocn1.[C-]#[O+]  130 ± 3  -103 ± 3
CCN(C)C(C)(C)C(=O)F>>CCN(C)C(C)(C)F.[C-]#[O+]  184 ± 3  37 ± 3
CC(C)C1(C(=O)Cl)CO1>>CC(C)C(=O)CCl.[C-]#[O+]  213 ± 3  -58 ± 3
C=C(C)BOC=O>>C=C(C)BO.[C-]#[O+]  258 ± 2  7 ± 2
CP(C)/C=C\C=O>>C=CP(C)C.[C-]#[O+]  320 ± 9  8 ± 2
O=C1CNCC1O>>CNCC=O.[C-]#[O+]  324 ± 2  53 ± 2
CC#C/C=C/C=O>>C=CC#CC.[C-]#[O+]  339 ± 8  18 ± 1
C=CC=O>>C=C.[C-]#[O+]  357 ± 8  16 ± 1
O=C/C=C/OC(F)(F)F>>C=COC(F)(F)F.[C-]#[O+]  375 ± 3  11 ± 3
CCOCCC(=O)F>>CCOCCF.[C-]#[O+]  403 ± 2  91 ± 2